Computed reactions and their energies (gas phase, electronic energies; products in contact; ±0.4 kcal/mol)

CC([NH:1]CC=[NH2+])=[O:2]>>C/C(=[N:1]\CC=[NH2+])[OH:2]
broken N1-H3; formed O2-H3
ΔE = 9.8 kcal/mol

---

ClCCC(C[NH2:2])=[NH2+:1]>>ClCCC(C[NH3+:2])=[NH:1]
broken N1-H3; formed N2-H3
ΔE = 6.4 kcal/mol

NCC(=[NH2+])[CH2:1][CH2:2][Cl:3]>>NCC(=[NH2+])[CH:1]=[CH2:2].[ClH:3]
broken C1-H4, C2-Cl3; formed Cl3-H4
ΔE = 11.7 kcal/mol

N[CH2:3][C:1](CCCl)=[NH2+:2]>>N[CH2:3]/[NH+:2]=[CH:1]\CCCl
broken C1-C3, N2-H4; formed C1-H4, N2-C3
ΔE = 13.0 kcal/mol

NC[C:1](C[CH2:3]Cl)=[NH2+:2]>>NC[C@:1]1([NH3+:2])C[C@H:3]1Cl
broken C3-H4; formed C1-C3, N2-H4
ΔE = 20.6 kcal/mol

---

C(C[C:2]#[CH:3])=[NH2+:1]>>C1=[NH+:1][C:2](=[CH2:3])C1
broken N1-H4; formed N1-C2, C3-H4
ΔE = -0.9 kcal/mol

[NH2+]=C[CH2:1]C#[CH:2]>>[NH2+]=C[CH:1]=C=[CH2:2]
broken C1-H3; formed C2-H3
ΔE = -9.4 kcal/mol

C([CH2:2][CH:1]=[NH2+:3])#[CH:4]>>C(=[CH2:2])=[CH2:4].[CH:1]#[NH+:3]
broken C1-C2, N3-H5; formed C4-H5
ΔE = 45.3 kcal/mol

C#C[CH2:3][CH:1]=[NH2+:2]>>C#C[CH3:3].[CH:1]#[NH+:2]
broken C1-C3, N2-H4; formed C3-H4
ΔE = 41.3 kcal/mol

---

CS(CC=[NH2+:1])=[O:2]>>C[S+](CC=[NH:1])[OH:2]
broken N1-H3; formed O2-H3
ΔE = 1.5 kcal/mol

CS([CH2:1]C=[NH2+])=[O:2]>>C[S+](/[CH:1]=C\N)[OH:2]
broken C1-H3; formed O2-H3
ΔE = -2.2 kcal/mol

O=[S:3]([CH2:1]C=[NH2+:2])[CH3:4]>>C(=[CH2:1])[NH3+:2].O=[S:3]=[CH2:4]
broken C1-S3, C4-H5; formed N2-H5
ΔE = 7.6 kcal/mol

[NH2+]=CCS([CH3:1])=[O:2]>>[NH2+]=CC[S+]([CH2-:1])[OH:2]
broken C1-H3; formed O2-H3
ΔE = 27.4 kcal/mol